Calculated reactions (gas phase, electronic energies; closed-shell steps only)

C/N=C(/O)C#CO

| product | barrier (kcal/mol) |
|---|---|
| CNC(=O)C#CO | 33.1 ± 0.5 |
| C=NC(O)=C=CO | 36.0 ± 0.5 |
| C=N/C(O)=C/[C]O | 48.8 ± 0.5 |
| C/N=C(/O)C=C=O | 61.9 ± 0.5 |
| C#CO.CN=C=O | 65.8 ± 0.5 |
| OC1=C=C(O)NC1 | 86.2 ± 0.6 |

C[C@H]1[C@H]2OCC[C@@]12C

| product | barrier (kcal/mol) |
|---|---|
| C=C1CCOC1CC | 70.5 ± 2.0 |
| C=CC1(C)[CH-][OH+]CC1 | 72.4 ± 0.3 |
| C[C@H]1C[C@@]1(C)CC=O | 94.8 ± 2.0 |